Calculated reaction path (gas phase, no zero-point energy; from a machine-learned potential, ±3 kJ/mol)

CC1(Br)OCCC1=O → Br.C=C1OCCC1=O (loss of hydrogen bromide)

Reactant (Å):
C 1.6 1.4 -0.2
C 0.6 0.3 -0.4
Br 0.7 -0.5 -2.2
O 0.8 -0.7 0.6
C -0.4 -1.5 0.7
C -1.5 -0.6 0.5
C -0.9 0.6 -0.2
O -1.4 1.7 -0.6
H 1.3 2.2 -1.0
H 2.6 1.0 -0.4
H 1.5 1.8 0.8
H -0.4 -2.3 -0.1
H -0.4 -2.0 1.7
H -2.4 -1.0 -0.1
H -2.0 -0.2 1.4

Transition state (Å), 154 kJ/mol above it:
C 1.5 1.4 -0.2
C 0.6 0.5 0.3
Br 0.4 -0.3 -2.6
O 0.9 -0.7 0.7
C -0.3 -1.6 0.6
C -1.5 -0.6 0.5
C -0.9 0.7 0.3
O -1.4 1.8 0.1
H 1.2 0.9 -1.3
H 2.6 1.2 -0.1
H 1.2 2.5 -0.3
H -0.1 -2.1 -0.3
H -0.2 -2.2 1.5
H -2.2 -0.9 -0.2
H -2.0 -0.6 1.5

Product (Å), at 79 kJ/mol:
C 1.5 1.5 0.2
C 0.6 0.6 0.4
Br 0.5 -0.5 -3.1
O 0.9 -0.7 0.7
C -0.3 -1.5 0.6
C -1.5 -0.6 0.6
C -0.9 0.8 0.3
O -1.4 1.8 -0.0
H 1.0 0.4 -2.1
H 2.6 1.4 0.2
H 1.2 2.5 -0.1
H -0.2 -2.0 -0.4
H -0.2 -2.2 1.4
H -2.3 -0.8 -0.0
H -1.9 -0.5 1.6

Bond lengths, start to saddle to product (Å; atoms in order): C1-H9 1.09, 1.26, 2.57; C2-Br3 2.02, 3.04, 3.60; Br3-H9 3.01, 1.92, 1.42


CC[C@@H](N)[C@@](O)(C=O)COC → CC[C@@H](N)[C@@]1(COC)O[C@@H]1O

Reactant (Å):
C -3.0 -0.4 -1.0
C -1.5 -0.7 -0.7
C -0.7 0.6 -0.7
N -1.1 1.5 0.4
C 0.8 0.3 -0.8
O 1.1 -0.4 -2.0
C 1.6 1.6 -0.7
O 2.3 1.9 -1.7
C 1.3 -0.7 0.3
O 1.0 -0.1 1.6
C 1.4 -1.0 2.6
H -3.4 0.3 -0.4
H -3.1 -0.0 -2.0
H -3.6 -1.3 -1.0
H -1.1 -1.4 -1.4
H -1.5 -1.1 0.3
H -0.9 1.1 -1.7
H -0.7 1.2 1.2
H -0.8 2.5 0.2
H 1.6 0.2 -2.5
H 1.6 2.1 0.2
H 2.4 -0.8 0.2
H 0.8 -1.6 0.2
H 2.5 -1.1 2.6
H 1.2 -0.5 3.6
H 0.9 -1.9 2.6

Transition state (Å), 231 kJ/mol above it:
C -3.1 -0.4 -0.8
C -1.6 -0.6 -0.6
C -0.8 0.7 -0.6
N -1.1 1.5 0.5
C 0.7 0.3 -0.8
O 1.0 -0.1 -2.1
C 1.5 1.6 -1.0
O 2.7 1.5 -1.4
C 1.3 -0.6 0.2
O 1.0 -0.2 1.5
C 1.5 -1.2 2.5
H -3.5 0.4 -0.1
H -3.3 0.1 -1.8
H -3.7 -1.3 -0.8
H -1.2 -1.3 -1.4
H -1.5 -1.1 0.4
H -1.1 1.2 -1.5
H -0.6 1.1 1.3
H -0.9 2.5 0.4
H 2.6 0.5 -1.8
H 1.1 2.6 -0.8
H 2.3 -0.8 0.0
H 0.8 -1.6 0.0
H 2.6 -1.3 2.4
H 1.3 -0.8 3.5
H 1.0 -2.1 2.4

Product (Å), at 70 kJ/mol:
C -3.2 -0.2 -0.6
C -1.7 -0.5 -0.5
C -0.8 0.7 -0.5
N -1.1 1.6 0.6
C 0.6 0.4 -0.7
O 1.0 0.2 -2.1
C 1.5 1.3 -1.5
O 2.8 1.5 -1.3
C 1.2 -0.7 0.1
O 1.0 -0.4 1.5
C 1.5 -1.4 2.3
H -3.5 0.5 0.2
H -3.4 0.3 -1.6
H -3.8 -1.1 -0.5
H -1.4 -1.2 -1.3
H -1.5 -1.1 0.4
H -1.1 1.3 -1.4
H -0.7 1.1 1.4
H -0.6 2.5 0.5
H 3.2 0.6 -1.2
H 1.0 2.3 -1.8
H 2.3 -0.7 -0.1
H 0.8 -1.6 -0.1
H 2.6 -1.5 2.2
H 1.3 -1.1 3.4
H 1.0 -2.3 2.1

Changing bonds at start, saddle and product (Å; atoms numbered as listed): O6-H20 0.97, 1.74, 2.44; O6-C7 2.38, 2.08, 1.41; O8-H20 2.00, 1.02, 0.96